Computed reactions and their energies (gas phase, electronic energies; products apart; closed-shell steps only; machine-learned potential, ±0.4 kcal/mol)

# C=C(C)/C(C)=N\C(N)N

| product | reaction energy (kcal/mol) | kind |
|---|---|---|
| C.C=C=C(C)N=C(N)N | 15.9 | loss of methane |

---

# CNC(C)CS

| product | reaction energy (kcal/mol) | kind |
|---|---|---|
| C/C=C\S.CN | 18.9 | loss of methylamine |
| C/C=C/S.CN | 19.3 | loss of methylamine |
| C=CCS.CN | 21.3 | loss of methylamine |
| C=C(C)NC.S | 13.7 | loss of hydrogen sulfide |
| C.CN/C=C\S | 15.3 | loss of methane |
| C/C=N/C.CS | 16.5 | loss of methanethiol |